Calculated reactions, lowest barriers found (gas phase, electronic energies; products apart; closed-shell steps only)

product, barrier, reaction energy (kcal/mol)

**COC(C)NC=O**
COC(C)/N=C/O	48 ± 1	+13 ± 1
C/C=N/C=O.CO	54 ± 1	+28 ± 1
C=COC.N=CO	59 ± 1	+33 ± 1
CC=N.COC=O	63 ± 1	+18 ± 1
C[C@@H]1N[C@@H](O)CO1	85 ± 1	+5 ± 1
CC=O.CNC=O	88 ± 1	+9 ± 1

---

**C=C(CN)N(C#N)CC=N**
C=CNC/C(CN)=N/C#N	46 ± 1	-2 ± 1
C=CNC/C(CN)=N\C#N	47 ± 1	-3 ± 1
C/C(CN)=N/C#N.C=C=N	66 ± 1	+16 ± 1
C/C(CN)=N\C#N.C=C=N	69 ± 1	+15 ± 1
C=C1CNN[C]N1CC=N	78 ± 1	+33 ± 1

---

**C[C@@H](C(=O)OC(F)=S)[C@@H]1CO1**
C/C(=C/CO)C(=O)OC(F)=S	56 ± 1	-12 ± 1
CC(CC=O)C(=O)OC(F)=S	63 ± 2	-24 ± 1
COC/C=C/C(=O)OC(F)=S	89 ± 1	0 ± 1

---

**CN(C)OC(O)F**
CN(C)OC=O.F	36 ± 1	+7 ± 1
CN(C)O.O=CF	52 ± 1	+13 ± 1
C=NC.OC(O)F	60 ± 1	-15 ± 1

---

**C/N=C/C(C)C(C)(C)N**
C/C=C/NC.CC(C)=N	42 ± 1	+21 ± 1
C/C=C\NC.CC(C)=N	43 ± 1	+20 ± 1
C/C=C/NC.C=C(C)N	54 ± 1	+24 ± 1
CN[C@@H]1NC(C)(C)[C@@H]1C	59 ± 1	+9 ± 1
CC(C)=N.CC/C=N/C	94 ± 1	+16 ± 1

---

**CC(C=S)C(C)(C)O**
C/C=C/S.CC(C)=O	32 ± 1	+11 ± 1
C/C=C\S.CC(C)=O	37 ± 1	+10 ± 1
C[C@@H]1[C@@H](S)OC1(C)C	40 ± 1	+5 ± 1
C/C=C\S.C=C(C)O	44 ± 1	+21 ± 1
C/C(=C/S)C(C)(C)O	49 ± 1	+1 ± 1
CC(C)=C(C)C=S.O	60 ± 1	+9 ± 1
C=C(C)C(C)C=S.O	69 ± 1	+15 ± 1

---

**CCC(C)=C=C=NN**
CC/C(C)=C/[C]N=N	52 ± 1	-4 ± 1
C=C.CC#C/C=N/N	52 ± 1	+18 ± 1
CCC(C)C#CN=N	66 ± 1	+5 ± 1

---

**CO/N=C(\C)C#CCF**
CONC(C)=C=C=CF	65 ± 1	+22 ± 1
C=C=C(F)/C(C)=N/OC	68 ± 1	+1 ± 1
C.C=C(C#CCF)N=O	79 ± 2	+27 ± 1
C/C(C#CCF)=N\CO	89 ± 2	-28 ± 1